Easiest reactions found, calculated (gas phase, no zero-point energy; relative to separate molecules; from a machine-learned potential, ±0.9 kcal/mol)

CC(N=N)ON.NC1=C(CCl)NO1

| product | barrier (kcal/mol) | reaction energy (kcal/mol) |
|---|---|---|
| C[C@@H](ON)N(N)[C@]1(CCl)NOC1=N | 17.9 | -30.1 |